Calculated reaction energies (gas phase, electronic energies; reactants and products apart; closed-shell steps only; from a machine-learned potential, ±0.7 kcal/mol)

product, reaction energy (kcal/mol)

From BrC1NCO1.CC(O)C(=N)Cl
C[C@@H](O)C(=N)N1CO[C@@H]1Br.Cl	-7.5

From CO/C(Br)=C(\Cl)CC(N)=O
CO[C@@]1(Br)NC(=O)C[C@@H]1Cl	-18.2
CO/C(Br)=C(\Cl)C=C=O.N	35.9  (loss of ammonia)
CO/C(Br)=C(/C)Cl.N=C=O	14.8  (loss of isocyanic acid)

From C[C@@H]1C(S)=C[C@@H]1C
C/C=C/C(S)=C\C	-8.8  (ring opening)
C/C=C\C(S)=C\C	-7.4  (ring opening)
C[C@@H]1C(=S)C[C@@H]1C	-5.9
CCC(C)C=C=S	-4.5

From N#CN/C=C\O.NN1CC1=S
N#CNCC=O.[NH-][N+]1=C(S)C1	25.0